Computed barriers for different R in [R]CCOC(C)=O ([1,3] hydrogen shift) (gas phase, no zero-point energy; closed-shell steps only; lowest routes found)

R = amino: CC(=O)OCCN → C=C(O)OCCN

barrier, kJ/mol
C#CCCOC(C)=O → C#CCCOC(=C)O: 310 ± 1
CC(=O)OCCC1CO1 → C=C(O)OCCC1CO1: 310 ± 2
CC(=O)OCCC1CCC1 → C=C(O)OCCC1CCC1: 309 ± 2
CC(=O)OCCO → C=C(O)OCCO: 310 ± 1
CC(=O)OCCc1cccs1 → C=C(O)OCCc1cccs1: 314 ± 3
CC(=O)OCCS → C=C(O)OCCS: 318 ± 2
CC(=O)OCCCN → C=C(O)OCCCN: 311 ± 2
CC(=O)OCCP(C)C → C=C(O)OCCP(C)C: 308 ± 3
CC(=O)OCCCCO → C=C(O)OCCCCO: 312 ± 2
CCCOC(C)=O → C=C(O)OCCC: 308 ± 1
CC(=O)OCCOC(F)(F)F → C=C(O)OCCOC(F)(F)F: 316 ± 3
CC(=O)OCCC#N → C=C(O)OCCC#N: 314 ± 2
CC(=O)OCCS(C)(=O)=O → C=C(O)OCCS(C)(=O)=O: 318 ± 3
CC(=O)OCCC(F)F → C=C(O)OCCC(F)F: 311 ± 3
CC(=O)OCCCC#N → C=C(O)OCCCC#N: 317 ± 3
COCCOC(C)=O → C=C(O)OCCOC: 309 ± 1
CCOC(C)=O → C=C(O)OCC: 308 ± 1
CSCCOC(C)=O → C=C(O)OCCSC: 312 ± 2
CC(=O)OCCC(C)C → C=C(O)OCCC(C)C: 308 ± 2
CC(=O)OCCC(C)(C)C → C=C(O)OCCC(C)(C)C: 308 ± 2
CC(=O)OCC[SiH3] → C=C(O)OCC[SiH3]: 309 ± 2
CC(=O)OCCCF → C=C(O)OCCCF: 310 ± 2
CC(=O)OCCC(N)=O → C=C(O)OCCC(N)=O: 315 ± 3
CC(=O)OCCC1CC1 → C=C(O)OCCC1CC1: 308 ± 2
CC(=O)OCCBr → C=C(O)OCCBr: 311 ± 2
CC(=O)OCCB(O)O → C=C(O)OCCB(O)O: 307 ± 3
C=CCCCOC(C)=O → C=CCCCOC(=C)O: 311 ± 2
CC(=O)OCCF → C=C(O)OCCF: 312 ± 2
CC(=O)CCOC(C)=O → C=C(O)OCCC(C)=O: 309 ± 2
C=C(C)CCOC(C)=O → C=C(C)CCOC(=C)O: 313 ± 2
CC(=O)OCCCCl → C=C(O)OCCCCl: 312 ± 2
CC(=O)OCCN → C=C(O)OCCN: 310 ± 2
CC(=O)OCCCl → C=C(O)OCCCl: 311 ± 2
CC(=O)OCC[Si](C)(C)C → C=C(O)OCC[Si](C)(C)C: 307 ± 3
CC(=O)OCCC=O → C=C(O)OCCC=O: 313 ± 1
CC(=O)OCCCO → C=C(O)OCCCO: 312 ± 1
CC(=O)OCCN(C)C → C=C(O)OCCN(C)C: 316 ± 3
CCCCOC(C)=O → C=C(O)OCCCC: 310 ± 1